[R]CC=N with hydrogen fluoride: calculated barriers against R (electronic energies, gas phase; reactants and products apart; closed-shell steps only; lowest routes found; ±0.5 kcal/mol)

R = 2-oxopropyl: CC(=O)CCC=N.F → CCC(C)=O.N=CF

| R | barrier relative to R = H (kcal/mol) | reaction energy (kcal/mol) |
|---|---|---|
| dimethylphosphino | -11.4 | 3.9 |
| trifluoromethyl | -6.2 | 0.6 |
| isopropyl | -5.4 | 3.5 |
| bromo | -4.5 | 3.4 |
| methoxymethyl | -1.0 | 3.6 |
| H | 0.0 | 1.9 |
| methylthio | 3.0 | 5.1 |
| 2-oxopropyl | 6.3 | 5.6 |
(R = H: 85.0 kcal/mol)